[1,2] hydrogen shift, calculated barrier and reaction energy (gas phase, no zero-point energy; closed-shell steps only; from a machine-learned potential)

(barrier, reaction energy; eV)
C#CCC1=C(F)CSCN1 | C#CCC1=C(F)CS[CH-][NH2+]1 | 3.45 ± 0.03 | 2.47 ± 0.03
OC1(CS)C=CNO1 | OC1(CS)C[C]NO1 | 2.63 ± 0.02 | 0.81 ± 0.02
CCC1=CP(C)NC1CC | CCC1=CP(C)[NH2+][C-]1CC | 4.10 ± 0.03 | 1.92 ± 0.03
O/C=C(\Cl)CC=S | [OH+]=C/C(Cl)=C\C[S-] | 1.82 ± 0.02 | 1.58 ± 0.09
O=C(F)C1=CNC=C=N1 | [O-]/C(F)=C1\C=NCC#[N+]1 | 2.73 ± 0.09 | 0.40 ± 0.03
C1=[NH+][CH-]CS1 | C1=NCSC1 | 1.50 ± 0.02 | -1.64 ± 0.02